Calculated reactions (electronic energies, gas phase; products apart; closed-shell steps only; machine-learned potential, ±0.6 kcal/mol)

C[C@:1]1(N[OH:2])C[C@@H:3]1CS>>C/[C:1](C[CH2:3]CS)=[NH+]/[O-:2]
broken C1-C3, O2-H4; formed C3-H4
barrier 42.8 kcal/mol; ΔE = -12.6 kcal/mol

C[C@:1]1([NH:2][OH:3])[CH2:4][C@@H:5]1CS>>C[C:1]#[N:2].SC[CH:5]=[CH2:4].[OH2:3]
broken C1-C4, C1-C5, N2-O3, N2-H6; formed O3-H6
barrier 52.8 kcal/mol; ΔE = -28.1 kcal/mol

C[C@:1]1([NH:2][OH:3])C[C@@H:4]1CS>>C[C:1](C[CH:4](CS)[OH:3])=[NH:2]
broken C1-C4, N2-O3; formed O3-C4
barrier 53.0 kcal/mol; ΔE = -49.2 kcal/mol

C[C@]1(NO)C[C@@H:1]1[CH2:2][SH:3]>>CC1(NO)C[CH2:1]1.[CH2:2]=[S:3]
broken C1-C2, S3-H4; formed C1-H4
barrier 79.4 kcal/mol; ΔE = 26.6 kcal/mol

C[C@@:1]1([NH:2]O)[C@@H](CS)[CH2:3]1>>C/[C:1](C(CS)[CH3:3])=[N:2]\O
broken C1-C3, N2-H4; formed C3-H4
barrier 83.8 kcal/mol; ΔE = -23.4 kcal/mol

C[C@]1([NH:1][OH:2])[CH2:3][C@@H:4]1CS>>C[C@]1([C@H:4](CS)[OH:2])[NH:1][CH2:3]1
broken N1-O2, C3-C4; formed N1-C3, O2-C4
barrier 86.7 kcal/mol; ΔE = -32.1 kcal/mol